Addition, calculated barrier and reaction energy (gas phase, electronic energies; relative to separate molecules; closed-shell steps only; machine-learned potential)

(barrier, reaction energy; kcal/mol)
CSCCC=N.S/C=N/OCCl → CSCCC(N)N(C=S)OCCl: 7.6 ± 0.8, -17.0 ± 0.8
C=C1OC1=S.CCBS → CCB(S)CC1OC1=S: 15.5 ± 0.6, -44.1 ± 0.6
C=CC1=C(C)N1.C=COC(N)=S → C=C[C@]1([C@@H](C)OC(N)=S)N=C1C: 17.3 ± 0.8, -59.8 ± 0.8
CC(Cl)N=O.C[C@]12C=C[C@H]1O2 → C/C(Cl)=N\O[C@@H]1C[C@H]2O[C@@]12C: 20.3 ± 0.8, -52.4 ± 0.8
CCC1=CC1O.NC(=O)c1nc(=S)oo1 → CC[C@]1(OC(=N)c2nc(=S)oo2)C[C@@H]1O: 30.1 ± 1.1, -19.1 ± 1.1
N=C(Cl)CF.N=C1C=COC1 → NC1(N/C(Cl)=C\F)C=COC1: 33.8 ± 0.8, 0.5 ± 0.8
CC(=N)C(C)Cl.N#C[C@H]1C[C@H]1F → C[C@@H](Cl)[C@@](C)(N)N=C=C1C[C@H]1F: 34.9 ± 0.9, 17.1 ± 0.8
N#CC1=NNS1.N/C=C/NO → N=CC(/N=C/C1=NNS1)NO: 35.5 ± 0.8, -11.6 ± 0.8
C#CCOCCl.CS/C(O)=N/N → C=C(COCCl)N(N)C(=O)SC: 35.8 ± 0.8, -48.8 ± 0.8
BrC1C=CP1.C=C(N)O → C[C@](N)(O)[C@@H]1C=C(Br)P1: 41.3 ± 0.7, -24.6 ± 0.6
C=CSC1CO1.SC1=NCCS1 → S[C@]1(CCS[C@H]2CO2)N=CCS1: 41.6 ± 0.9, -20.0 ± 0.9
CC1=C(Cl)PC1.O=COC1CN1 → C[C@]1(N2C[C@@H]2OC=O)CP[C@@H]1Cl: 46.2 ± 0.8, -18.4 ± 0.8
N=C(Cl)CF.N=C1C=COC1 → N=C1COC(/N=C(\Cl)CF)C1: 49.8 ± 0.8, -14.7 ± 0.8
NC1=CCOC1.O=C(F)N1OO1 → N=C1COC[C@H]1O[C@@H](F)N1OO1: 50.4 ± 0.9, -6.3 ± 0.9
C=CC1C=C1N.OC12CN1C2 → NC1=CC1CCOC12CN1C2: 51.6 ± 0.8, -15.8 ± 0.8
C1=CCN=CC1.C[Si]1(O)CC1 → C[Si]1(OC2CC=NCC2)CC1: 52.0 ± 0.8, -14.0 ± 0.8
CP(C)CS.O=c1oscc1O → CP(C)CS[C@H]1SOC(=O)[C@@H]1O: 56.2 ± 0.9, -10.2 ± 0.8
CC1=CC(O)C1.CNC(F)N=S → CN([C@H](F)N=S)[C@@]1(C)C[C@H](O)C1: 58.4 ± 2.2, -21.7 ± 2.2
CC=C=CNN.NC(=O)NO → CC/C(=C\NN)NC(=O)NO: 65.3 ± 0.8, -27.3 ± 0.8